Loss of hydrogen chloride, calculated reaction energy and barrier (gas phase, electronic energies; products apart; closed-shell steps only; machine-learned potential, ±0.03 eV)

(reaction energy, barrier; eV)
CC1=CPN(C)C1(C)Cl | Cc1cpn(C)c1C.Cl | -0.37 | 0.38
BC1=C=CNC(Cl)O1 | BC1=C=CN=CO1.Cl | 0.39 | 0.89
OCOCOC(O)Cl | Cl.O=COCOCO | -0.03 | 0.97
C[C@]1(F)CCSC[C@]1(O)Cl | CC1(F)CCSCC1=O.Cl | 0.42 | 1.54
C[C@H]1NCS[C@@H]1Cl | C=NC(C)C=S.Cl | 1.46 | 1.56
C=C(F)[C@](C)(Cl)[Si@H](C)O | C=C(F)C(=C)[SiH](C)O.Cl | 0.67 | 1.92
CSC(N)/C(C)=C(/O)Cl | CSC(N)C(C)=C=O.Cl | 0.48 | 2.04
CC1=CC(C)(Cl)C(Cl)=C1 | C=C1C=C(C)C=C1Cl.Cl | 0.59 | 2.37
CC(O)(O)CC(C)(F)Cl | C/C(F)=C/C(C)(O)O.Cl | 0.95 | 2.38
C=C(C)[C@H](C)[C@H](C)Cl | C=C(C)/C(C)=C\C.Cl | 0.78 | 2.39
CC(O)(O)CC(C)(F)Cl | C=C(F)CC(C)(O)O.Cl | 0.93 | 2.55
CSN1CC(Cl)C1 | CSN1C=CC1.Cl | 0.99 | 2.83
O=C[C@]1(Cl)CC[C@@]1(F)Cl | Cl.O=CC1(Cl)CC=C1F | 1.07 | 2.90
OC1=CCC(Cl)=CC1 | Cl.OC1=CC=C=CC1 | 2.70 | 4.06